Isomers by computed energy, kcal/mol (electronic energies, gas phase; best shapes found; machine-learned potential)

| isomer | energy |
|---|---|
| CC(=N)C(C)C | 0.0 |
| C/C=N/C(C)C | 4.8 ± 0.4 |
| CCN=C(C)C | 5.7 ± 0.4 |
| C=C(C)C(C)N | 8.0 ± 0.4 |
| C=CC(C)(C)N | 8.0 ± 0.4 |
| CC1NC1(C)C | 15.5 ± 0.4 |

| isomer | energy |
|---|---|
| CN(C)CC#[N+][B-](F)(F)F | 0.0 |
| CN1C[NH+]=C([B-](F)(F)F)C1 | 6.5 ± 0.7 |
| CN(C)C/C(F)=N/B(F)F | 21.6 ± 0.7 |

| isomer | energy |
|---|---|
| N#CC(N)S/C=C(\F)Cl | 0.0 |
| N/C=C(Cl)\N=C(\F)C=S | 1.4 ± 0.7 |
| NC=C=NC(F)(Cl)C=S | 25.8 ± 0.6 |
| FC1(Cl)CSNC=C=N1 | 26.6 ± 0.6 |

| isomer | energy |
|---|---|
| C/C(CN)=C(\S)NN | 0.0 |
| CC(CN)/C(S)=[NH+]/[NH-] | 6.9 ± 0.6 |
| C/C(CN)=C(\[S-])[NH2+]N | 8.3 ± 0.6 |

| isomer | energy |
|---|---|
| C=C=C(O)C=O | 0.0 |
| C#CC(=O)CO | 5.9 ± 0.3 |
| C#C/C(O)=C\O | 13.5 ± 0.3 |

| isomer | energy |
|---|---|
| CN(CO)C(=O)C(Cl)OCN | 0.0 |
| CN(CO)/C(O)=C(/Cl)OCN | 25.6 ± 0.8 |
| CN1CO[C@]1(O)[C@H](Cl)OCN | 28.8 ± 0.8 |

| isomer | energy |
|---|---|
| CN[C@H](C)C1=NCNO[C@H]1C | 0.0 |
| CN[C@H](C)[C@@]12C[C@@H]1ONCN2 | 19.5 ± 0.8 |
| C=N[C@]1([C@@H](C)NC)C[C@@H]1ON | 34.9 ± 0.8 |
| CNC(C)C1(NCNO)C=C1 | 54.8 ± 0.8 |

| isomer | energy |
|---|---|
| CC(O)(CC=O)C(=O)C=O | 0.0 |
| C[C@]1(O)C=CO[C@@]1(O)C=O | 1.4 ± 0.5 |
| CC(O)(/C=C\O)C(=O)C=O | 4.9 ± 0.5 |
| C[C@]12C=CO[C@@]1(O)[C@@H](O)O2 | 9.3 ± 0.5 |
| C[C@@]1(O)C(O)=CO[C@H]1C=O | 11.4 ± 0.5 |
| CC(=O)/C=C\O/C(O)=C\O | 17.8 ± 0.5 |

| isomer | energy |
|---|---|
| C[C@H]1C=C(Cl)C[C@@H]1C | 0.0 |
| C=CC/C(Cl)=C\CC | 20.2 ± 0.6 |
| C/C=C\[C@]1(Cl)C[C@@H]1C | 25.8 ± 0.6 |
| C=C1CC1(Cl)CCC | 36.8 ± 0.6 |

| isomer | energy |
|---|---|
| C[C@@]12C[C@@H](CS1)CC2=O | 0.0 |
| C=C1CC(C)CSC1=O | 11.4 ± 0.6 |
| C=CCC1CSC(=O)C1 | 12.0 ± 0.7 |
| C=C1CC(CS)CC1=O | 18.3 ± 0.6 |
| C=C1C[C@H]2CS[C@]1(O)C2 | 18.4 ± 0.6 |
| C=C(C)C1(O)C=CCS1 | 28.3 ± 0.6 |
| C=C1CC(C[S-])CC1=[OH+] | 66.6 ± 2.1 |